Substituent effects on [R]C=CC=C with nitrone ([3+2] cycloaddition), calculated (electronic energies, gas phase; relative to separate molecules; lowest routes found; ±3 kJ/mol)

R = methyl: C=C/C=C/C.C=[N+](C)[O-] → C=C[C@@H]1CN(C)O[C@H]1C

| R | barrier (kJ/mol) | reaction energy (kJ/mol) |
|---|---|---|
| hydroxy | 76 | -135 |
| carbamoyl | 43 | -119 |
| 4-aminophenyl | 58 | -96 |
| methyl | 67 | -118 |
| vinyl | 69 | -95 |
| H | 61 | -113 |